Substituent effects on [R]CC(=O)OC(C)=O with phosphine (addition), computed (gas phase, electronic energies; relative to separate molecules; closed-shell steps only; lowest routes found; ±0.8 kcal/mol)

R = methylthio: CSCC(=O)OC(C)=O.P → CSCC(OP)OC(C)=O

barrier, reaction energy (kcal/mol)
- 4-methoxyphenyl  64.1  -14.1
- amino  64.3  -12.8
- methoxy  64.7  -13.4
- 4-aminophenyl  65.6  -14.8
- difluoromethyl  66.2  -14.4
- ethyl  66.5  -12.9
- vinyl  66.8  -13.0
- trifluoromethyl  67.0  -15.6
- 2-oxopropyl  67.1  -11.3
- 4-cyanophenyl  67.5  -15.0
- methylthio  67.5  -12.2
- acetamido  67.5  -13.8
- 4-pyridyl  68.0  -14.8
- dimethylphosphino  71.2  -10.9
- dimethylamino  73.4  -10.5